Isomers, calculated energies in eV (gas phase, electronic energies; best shapes found; ±0.02 eV)

C[C@H]1SCC[C@@H](C)S1  0.00
CC1SCCCCS1  0.28
CCCCSC(C)=S  0.36
CCSCCCC=S  0.96
CCSCC/C=C/S  0.99
C=CCCSC(C)S  1.04
C=CSCCCCS  1.08
C=CCSC(C)SC  1.09
C[CH-][S+]1CCCCS1  1.87